Calculated reaction energies (gas phase, electronic energies; products apart; ±0.04 eV)

**C=C=C(B(C)C)C(=C)N=C**
1. C=C=C(B(C)C)C1=NCC1; energy change -0.05 eV  (ring closure (ring of 4))
2. C#N.C=C=C(C=C)B(C)C; energy change +0.21 eV  (loss of hydrogen cyanide)
**COC(=O)CC(CC=O)B(O)O**
1. CO[C@]1(O)C[C@H](CC=O)B(O)O1; energy change +0.61 eV
2. COC(=O)C[C@H]1C[C@@H](O)OB1O; energy change +0.08 eV
3. C=CO.COC(=O)/C=C/B(O)O; energy change +1.57 eV
4. COC(=O)C/C=C/C=O.OBO; energy change +1.49 eV
5. COC(=O)OB(O)C(C)CC=O; energy change +0.20 eV
6. C=O.O=CCC(C[C]O)B(O)O; energy change +3.78 eV  (loss of formaldehyde)
7. COCC(CC=O)B(O)O.[C-]#[O+]; energy change +1.35 eV  (loss of carbon monoxide)